Isomers by computed energy, kcal/mol (electronic energies, gas phase; best shapes found; machine-learned potential, ±0.7 kcal/mol)

C[C@@H]1C[C@H](CON)[C@H](C)C1  0.0
NOCCCC1CCCC1  2.0
C=CCC(C)CCCON  17.1

C=C(C#CC)OC(=O)CC  0.0
CC#CC(=O)CC(C)C=O  1.0
C=C=C=C(C)C(C)OC=O  10.4
C=C(C#CC)OCC(C)=O  16.5
C=CC(O)OC(=C)C#CC  26.8
C=C(C#CC)O[C@@H]1O[C@@H]1C  37.6

C=NC(CC)C(=O)C=S  0.0
CCC1NCOC1=C=S  5.7
C=NC(CC)C(O)=C=S  13.6
C/C=C/NCOC#CS  36.5

OC(O)(CBr)[C@@]12SSC[C@@H]1S2  0.0
OC(O)(CBr)C(=S)C(=S)CS  17.5
O[C@@]1(CBr)O[C@@](S)(CS)C1=S  25.1
O[C@@]1(CBr)O[C@@]1(S)C(=S)CS  31.8
OC(O)(CBr)[C-]1[S+]2SCC12S  49.8

CC#Cc1sc(C)cc1C  0.0
C=c1cc(C)sc1=C=CC  16.6
C=C=C=C=C(C)/C=C(/C)S  55.9

CCC(O)C(F)(F)C(=O)O  0.0
O[C@@H]1CC[C@](O)(F)[C@]1(O)F  0.8
OC1CCC(O)(O)C1(F)F  4.7
CCC(O)(O)C(F)(F)C=O  14.9